Calculated reaction energies (electronic energies, gas phase; reactants and products apart; ±2 kJ/mol)

Reactant: C=CC#N.O=COO
Product: N#CC1CO1.O=CO
Reaction energy: -184 kJ/mol

Reactant: C=CC#N.O=COO
Product: CC(C#N)OOC=O
Reaction energy: -58 kJ/mol

Reactant: C=CC#N.O=COO
Product: C=C=C=NC(O)OO
Reaction energy: 161 kJ/mol

Reactant: C=CC#N.O=COO
Product: OOC1N=C=CCO1
Reaction energy: 198 kJ/mol